Calculated relative energies of isomers, kJ/mol (electronic energies, gas phase; best shapes found; machine-learned potential)

isomer,energy
C=NCSC1=CC1NC,0
CN1C=C[C]SCN1C,38 ± 3
CN1CSC2=CC2N1C,47 ± 3
C=NN(C)CSC1C=C1,75 ± 3

---

isomer,energy
O=C(F)CC1CONS1,0
O[C@]1(F)C[C@@H]2CON1S2,17 ± 3
N=[S+]C(C[O-])CC(=O)F,133 ± 9

---

isomer,energy
CC(=O)[C@]1(C)[C@@H](C)CCN1O,0
C=C(C)C(C)(C(C)=O)N(C)O,77 ± 3
C=C(C)C(C)(C(C)=O)[NH+](C)[O-],146 ± 3

---

isomer,energy
C=CCC(=O)C=C,0
C=C=C1CCCO1,69 ± 1
C=C[C@]12C[C@H]1CO2,140 ± 1
C=C[C-]1CCC=[O+]1,165 ± 8